Lowest calculated barriers found (gas phase, electronic energies; reactants and products apart; closed-shell steps only; machine-learned potential)

{
 "reactant": "N#Cc1ccc(C=N)cc1.P",
 "reactions_kcal_mol": [
  {
   "product": "N=Cc1ccc(C(=N)P)cc1",
   "barrier": 52.7,
   "reaction_energy": -6.3,
   "error": 0.8,
   "type": "addition"
  }
 ]
}
{
 "reactant": "C=C(C)C/C(C)=C(/C)O",
 "reactions_kcal_mol": [
  {
   "product": "CC1=C(C)OC(C)(C)C1",
   "barrier": 47.2,
   "reaction_energy": -15.6,
   "error": 0.4
  },
  {
   "product": "C=C(C)CC(C)C(C)=O",
   "barrier": 61.6,
   "reaction_energy": -9.1,
   "error": 0.4,
   "type": "[1,3] hydrogen shift"
  },
  {
   "product": "C.C=C(C)CC(C)=C=O",
   "barrier": 93.5,
   "reaction_energy": 17.5,
   "error": 0.4,
   "type": "loss of methane"
  }
 ]
}
{
 "reactant": "CC(=O)C=N.c1c[nH]cn1",
 "reactions_kcal_mol": [
  {
   "product": "C[C@](O)(C=N)[C@H]1C=NC=N1",
   "barrier": 36.3,
   "reaction_energy": -0.4,
   "error": 0.7,
   "type": "addition"
  },
  {
   "product": "C[C@](O)(C=N)[C@@H]1C=NC=N1",
   "barrier": 36.7,
   "reaction_energy": 2.0,
   "error": 0.7,
   "type": "addition"
  },
  {
   "product": "CC(=O)C(=N)C1N=CCN1",
   "barrier": 57.4,
   "reaction_energy": 0.4,
   "error": 0.7,
   "type": "addition"
  },
  {
   "product": "CC(=O)C(=N)C1C=NCN1",
   "barrier": 58.5,
   "reaction_energy": -1.2,
   "error": 0.7,
   "type": "addition"
  },
  {
   "product": "C/C(=C/N)Oc1ncc[nH]1",
   "barrier": 61.8,
   "reaction_energy": -6.7,
   "error": 0.7,
   "type": "addition"
  },
  {
   "product": "CC(=C=N)OC1CNC=N1",
   "barrier": 61.9,
   "reaction_energy": 28.2,
   "error": 0.7,
   "type": "addition"
  },
  {
   "product": "CC(=O)/C=N\\C1CN=CN1",
   "barrier": 62.2,
   "reaction_energy": 3.1,
   "error": 0.7,
   "type": "addition"
  }
 ]
}
{
 "reactant": "C1=CCC=C1.CC(=O)CC=N",
 "reactions_kcal_mol": [
  {
   "product": "CC(=O)[C@H](C=N)[C@H]1C=CCC1",
   "barrier": 42.7,
   "reaction_energy": -19.2,
   "error": 2.1,
   "type": "addition"
  },
  {
   "product": "N=CCC(=O)CC1C=CCC1",
   "barrier": 53.8,
   "reaction_energy": -18.6,
   "error": 2.1,
   "type": "addition"
  }
 ]
}
{
 "reactant": "CNC.N=CC(=O)O",
 "reactions_kcal_mol": [
  {
   "product": "CN(C)C(=O)C=N.O",
   "barrier": 34.1,
   "reaction_energy": -6.3,
   "error": 0.6
  },
  {
   "product": "CN(C)C=N.O[C]O",
   "barrier": 44.4,
   "reaction_energy": 34.9,
   "error": 0.6
  }
 ]
}
{
 "reactant": "C[C@](Cl)(Br)[C@@H]1CCONC1",
 "reactions_kcal_mol": [
  {
   "product": "Br.C=C(Cl)C1CCONC1",
   "barrier": 49.7,
   "reaction_energy": 19.3,
   "error": 0.7,
   "type": "loss of hydrogen bromide"
  },
  {
   "product": "C=C(Br)C1CCONC1.Cl",
   "barrier": 53.6,
   "reaction_energy": 17.9,
   "error": 0.7,
   "type": "loss of hydrogen chloride"
  },
  {
   "product": "C[C@]1(Br)CNOCC[C@H]1Cl",
   "barrier": 68.5,
   "reaction_energy": 0.9,
   "error": 0.7
  },
  {
   "product": "C=C[C@H](CNO)[C@@](C)(Cl)Br",
   "barrier": 80.9,
   "reaction_energy": 15.3,
   "error": 0.7
  }
 ]
}
{
 "reactant": "Cl.N=Cc1ccco1",
 "reactions_kcal_mol": [
  {
   "product": "NC(Cl)c1ccco1",
   "barrier": 5.5,
   "reaction_energy": -13.3,
   "error": 0.6,
   "type": "addition"
  },
  {
   "product": "N=CC1=CC(Cl)CO1",
   "barrier": 37.7,
   "reaction_energy": -0.1,
   "error": 0.6,
   "type": "addition"
  },
  {
   "product": "N=CC1(Cl)CC=CO1",
   "barrier": 40.0,
   "reaction_energy": 2.1,
   "error": 0.6,
   "type": "addition"
  }
 ]
}
{
 "reactant": "C/C(O)=N\\CN.C/C=C\\SNC",
 "reactions_kcal_mol": [
  {
   "product": "CNSC[C@H](C)[C@@](C)(O)/N=C/N",
   "barrier": 38.9,
   "reaction_energy": -24.9,
   "error": 0.8,
   "type": "addition"
  }
 ]
}
{
 "reactant": "CCC1OP1CO",
 "reactions_kcal_mol": [
  {
   "product": "CC/C=[P+](\\[O-])CO",
   "barrier": 44.0,
   "reaction_energy": -7.8,
   "error": 2.1,
   "type": "ring opening"
  },
  {
   "product": "C=O.CCC1OP1",
   "barrier": 48.4,
   "reaction_energy": 24.1,
   "error": 0.5,
   "type": "loss of formaldehyde"
  },
  {
   "product": "C/C=C\\P(O)CO",
   "barrier": 51.9,
   "reaction_energy": -12.1,
   "error": 0.5
  },
  {
   "product": "CCC(O)/P=C/O",
   "barrier": 61.4,
   "reaction_energy": 6.1,
   "error": 0.5
  },
  {
   "product": "CCC(O)/P=C\\O",
   "barrier": 63.0,
   "reaction_energy": 1.9,
   "error": 0.5
  },
  {
   "product": "CCC1OCP1O",
   "barrier": 63.2,
   "reaction_energy": -6.7,
   "error": 0.5
  }
 ]
}
{
 "reactant": "C=CC=N.CP(C)C",
 "reactions_kcal_mol": [
  {
   "product": "CP(C)CC/C=C\\N",
   "barrier": 48.5,
   "reaction_energy": -19.0,
   "error": 0.6,
   "type": "addition"
  },
  {
   "product": "CP(C)CCCC=N",
   "barrier": 81.5,
   "reaction_energy": -19.6,
   "error": 0.6,
   "type": "addition"
  }
 ]
}
{
 "reactant": "N.N=CC1CCC1",
 "reactions_kcal_mol": [
  {
   "product": "NC(N)C1CCC1",
   "barrier": 45.7,
   "reaction_energy": -12.5,
   "error": 0.5,
   "type": "addition"
  },
  {
   "product": "C1CCC1.N=CN",
   "barrier": 87.6,
   "reaction_energy": -1.3,
   "error": 0.5
  }
 ]
}
{
 "reactant": "C=C=C1C(=N)C1(C)CC",
 "reactions_kcal_mol": [
  {
   "product": "CC#CC(C)(C#N)CC",
   "barrier": 24.3,
   "reaction_energy": -43.8,
   "error": 0.7
  },
  {
   "product": "C=C(CC)C(=N)C#CC",
   "barrier": 30.5,
   "reaction_energy": -31.0,
   "error": 0.7
  },
  {
   "product": "CC#CC(=N)/C(C)=C/C",
   "barrier": 31.5,
   "reaction_energy": -33.2,
   "error": 0.7
  },
  {
   "product": "C=C=C(C#N)C(C)CC",
   "barrier": 76.0,
   "reaction_energy": -43.4,
   "error": 0.6
  }
 ]
}